Ring opening, calculated reaction energy and barrier (gas phase, electronic energies; from a machine-learned potential)

reaction energy, barrier in kcal/mol
- CC1(/C=C/O)C(O)=C1S → CC(/C=C/O)=C(\O)[C]S: 2 ± 1, 17 ± 1
- COC1=NCC1N=O → C=N/C(=C\N=O)OC: -1 ± 1, 29 ± 1
- CSCC1(C)CC=C1C → C=C/C(C)=C(/C)CSC: -7 ± 1, 37 ± 1
- Cl[C@@]12C[C@@H]1C=N2 → ClC1=NC=CC1: -50 ± 1, 25 ± 2
- C=NC1(COC)C=CC1 → C=C/C=C(\COC)N=C: -11 ± 1, 30 ± 1
- C1=NC2=CC(=CO1)CS2 → C=C1C=[O+]C=NC([S-])=C1: -28 ± 2, 7 ± 2